Loss of hydrogen bromide: 12 computed examples (gas phase, electronic energies; reactants and products apart; closed-shell steps only; from a machine-learned potential, ±0.6 kcal/mol)

reaction energy in kcal/mol
C=NC(C)C1(Br)CC1 → Br.C=NC(C)=C1CC1: 28
O[C@@]1(Br)CC[C@H]1Cl → Br.OC1=CCC1Cl: 25
O[C@@]1(Br)CC[C@H]1Cl → Br.OC1=C(Cl)CC1: 23
N[C@@H](Br)[C@]1(Br)C=CC[C@@H]1S → Br.NC(Br)C1=C(S)CC=C1: 11
N[C@@H](Br)[C@]1(Br)C=CC[C@@H]1S → Br.N[C@@H](Br)C1=CC=C[C@@H]1S: 20
CCC#CCC(Br)SC → Br.CCC#C/C=C\SC: 16
CSCCC1(Br)CC1 → Br.CSCCC1=CC1: 45
CCC#CCC(Br)SC → Br.CCC#C/C=C/SC: 17
O[C@@]1(Br)CC[C@H]1Cl → Br.O=C1CCC1Cl: 13
CCC(F)(Br)C(N)N → Br.C/C=C(\F)C(N)N: 24
CONC(=O)Br.NC(F)Cl → Br.CON=C=O.NC(F)Cl: 24
CCC(F)(Br)C(N)N → Br.CCC(F)=C(N)N: 19